Calculated relative energies of isomers, kcal/mol (gas phase, no zero-point energy; best shapes found; ±0.6 kcal/mol)

| isomer | energy |
|---|---|
| CC(C)(F)C(=S)C#CN | 0.0 |
| CC(C)(F)C(S)=C=C=N | 4.6 |
| CC(C)(F)C1=C(C=N)S1 | 12.8 |